Computed reactions and barriers (gas phase, no zero-point energy; products apart; ±0.8 kcal/mol)

CC#CC(C)(C)[N:1](C)C(=O)[NH2:2]>>CC#CC(C)(C)[NH+:1](C)C([O-])=[NH:2]
broken N2-H3; formed N1-H3
activation energy 42.2 kcal/mol, ΔE = +22.5 kcal/mol

C[C:1]#C[C:2](C)(C)[N:3](C)C(=O)[NH2:4]>>C[C:1](=C=[C:2](C)C)[NH2+:4]/C([O-])=[N:3]/C
broken C2-N3; formed C1-N4
activation energy 49.3 kcal/mol, ΔE = +28.2 kcal/mol

C[C:2](C)(C#C[CH3:1])[N:3](C)C(N)=O>>C[C:2](C)=C=C=[CH2:1].C[NH:3]C(N)=O
broken C1-H4, C2-N3; formed N3-H4
activation energy 70.6 kcal/mol, ΔE = +22.8 kcal/mol